Calculated reactions, lowest barriers found (electronic energies, gas phase; products apart; closed-shell steps only; machine-learned potential, ±0.8 kcal/mol)

product, barrier, reaction energy (kcal/mol)

From CO[C@]1(SC=O)[C@H](CBr)[C@@H]1F
COC1=C(CBr)C1F.OC=S	56.1	36.5
COC1=C(F)C1CBr.OC=S	65.9	52.1
COC(SC=O)/C(=C\F)CBr	69.1	-9.1